Calculated reaction path (gas phase, electronic energies; from a machine-learned potential, ±0.03 eV)

CO[C@H]1C[C@@](C)(F)C=C=C1C → C=O.CC1=CCC(C)(F)C=C1 (loss of formaldehyde)

Reactant (Å):
C 1.585 1.086 -2.015
O 0.172 1.027 -1.987
C -0.362 0.436 -0.814
C -0.252 -1.105 -0.833
C -0.175 -1.774 0.561
C -1.461 -1.703 1.350
F 0.112 -3.124 0.353
C 1.034 -1.108 1.184
C 0.888 0.207 1.202
C 0.119 1.037 0.511
C -0.470 2.332 0.963
H 2.041 0.098 -1.923
H 1.854 1.510 -2.978
H 1.971 1.720 -1.216
H -1.422 0.699 -0.856
H 0.652 -1.402 -1.366
H -1.102 -1.513 -1.381
H -2.266 -2.159 0.776
H -1.347 -2.237 2.290
H -1.720 -0.668 1.563
H 1.967 -1.653 1.243
H -1.559 2.262 0.998
H -0.105 2.608 1.949
H -0.226 3.133 0.262

Transition state (Å), 1.91 eV above it:
C 0.194 2.591 -0.338
O 1.096 1.996 0.407
C 1.044 0.165 0.529
C -0.022 -0.163 1.564
C -1.310 -0.766 0.937
C -1.220 -2.243 0.635
F -2.335 -0.598 1.870
C -1.572 0.154 -0.223
C -0.536 0.306 -1.055
C 0.749 -0.168 -0.808
C 1.791 -0.379 -1.858
H 0.598 3.252 -1.107
H -0.705 2.956 0.165
H -0.339 1.683 -1.170
H 2.067 0.063 0.871
H 0.392 -0.873 2.282
H -0.306 0.735 2.113
H -2.166 -2.591 0.227
H -1.006 -2.788 1.553
H -0.430 -2.436 -0.087
H -2.365 0.883 -0.120
H 2.630 -0.953 -1.472
H 2.179 0.582 -2.209
H 1.374 -0.901 -2.718

Product (Å), at -1.57 eV:
C -0.216 2.982 0.660
O 0.899 2.881 1.110
C 1.312 -0.519 0.322
C 0.263 -0.459 1.396
C -1.155 -0.592 0.859
C -1.600 -2.034 0.744
F -2.012 0.026 1.791
C -1.329 0.118 -0.450
C -0.302 0.271 -1.295
C 1.055 -0.163 -0.946
C 2.100 -0.139 -2.018
H -0.406 3.496 -0.295
H -1.092 2.565 1.177
H -0.462 0.718 -2.269
H 2.319 -0.786 0.615
H 0.432 -1.232 2.146
H 0.348 0.504 1.907
H -2.613 -2.091 0.348
H -1.573 -2.505 1.727
H -0.927 -2.569 0.073
H -2.335 0.418 -0.712
H 3.059 -0.482 -1.639
H 2.226 0.872 -2.408
H 1.812 -0.775 -2.857

Bond lengths, start to saddle to product (Å; atoms in order): C1–H14 1.09, 1.34, 3.71; O2–C3 1.42, 1.84, 3.51; C9–H14 3.05, 1.40, 1.08


CC(=O)/N=C\C(=O)O → CC1(O)N=CC(=O)O1

Reactant (Å):
C 0.784 1.928 -0.143
C -0.053 0.864 0.492
O -0.075 0.638 1.687
N -0.919 0.215 -0.398
C -0.945 -1.035 -0.615
C -0.012 -2.108 -0.092
O 0.236 -3.049 -0.795
O 0.488 -1.972 1.133
H 1.497 2.306 0.581
H 1.297 1.527 -1.016
H 0.135 2.731 -0.487
H -1.681 -1.422 -1.311
H 0.158 -1.159 1.559

Transition state (Å), 1.22 eV above it:
C 0.768 1.820 0.040
C -0.059 0.687 0.512
O -0.060 0.441 1.789
N -0.910 0.113 -0.315
C -0.961 -1.065 -0.780
C 0.146 -2.083 -0.392
O 0.121 -3.132 -1.021
O 0.847 -1.647 0.555
H 1.204 2.338 0.888
H 1.568 1.395 -0.571
H 0.185 2.496 -0.579
H -1.804 -1.365 -1.392
H -0.135 -0.535 1.861

Product (Å), at -0.25 eV:
C 0.920 1.449 0.058
C 0.057 0.302 0.508
O -0.335 0.521 1.805
N -1.103 0.122 -0.372
C -0.992 -1.022 -0.912
C 0.234 -1.754 -0.454
O 0.632 -2.834 -0.768
O 0.825 -0.926 0.431
H 1.769 1.528 0.729
H 1.271 1.275 -0.955
H 0.337 2.365 0.092
H -1.703 -1.433 -1.613
H -1.001 -0.130 2.046

Changing bonds at start, saddle and product (Å; atoms numbered as listed): O8–H13 0.97, 1.98, 2.56; C2–O8 2.96, 2.50, 1.45; O3–H13 1.82, 0.98, 0.96